Addition, calculated reaction energy (electronic energies, gas phase; relative to separate molecules; closed-shell steps only; from a machine-learned potential)

(reaction energy; kcal/mol)
C#Cc1ccco1.CO → C#CC1=CCC(OC)O1: -6.2 ± 0.4
Cl.[SiH3]c1ccco1 → [SiH3]C1=CC(Cl)CO1: +0.6 ± 0.5
O=C(O)Cc1ccco1.O=[O+][O-] → O=C(O)Cc1cc(OOO)co1: -40.4 ± 0.5
BO.c1ccoc1 → OBC1CC=CO1: -15.6 ± 0.5
C=CC(=C)C.CC(=O)NC=O → C=CC(C)(C)O/C(C)=N\C=O: +10.6 ± 0.8
Brc1ccco1.C1=CCC=C1 → BrC1=CCC(C2C=CC=C2)O1: -10.5 ± 0.8
C=C(O)C(=C)Cl.CC(Br)N(C)O → C/C(Cl)=C(/O)CCC(Br)N(C)O: -23.6 ± 0.8
Cc1ccco1.c1ccoc1 → C[C@H]1C=C[C@H](c2ccoc2)O1: -3.0 ± 0.4
C=CO.CSc1ccco1 → CSC1(CC=O)CC=CO1: -14.9 ± 0.7
Nc1ccccc1.O=CCF → N=C1C=CC=C[C@H]1[C@@H](O)CF: +9.8 ± 0.8